Calculated relative energies of isomers, eV (electronic energies, gas phase; best shapes found; ±0.02 eV)

CC(F)=C=C(C)CN  0.00
CC1(C)/C(=C\F)C1N  0.26
CC1(CN)C/C1=C/F  0.27
CC(C)(N)CC#CF  0.64
CC(C)(C#CF)CN  0.78